Computed reactions, easiest found (electronic energies, gas phase; products apart)

Start: C=C(C)C1(ON)CCC1=O

| product | barrier (kJ/mol) | reaction energy (kJ/mol) | kind |
|---|---|---|---|
| CC(C)=C1CCC1=O.N=O | 156 ± 3 | +90 ± 3 |  |
| C=C(C)C(=O)CCC(N)=O | 214 ± 9 | -313 ± 3 |  |
| C=C(C)C(=C)ON.C=C=O | 250 ± 3 | +88 ± 3 | retro-[2+2] cycloaddition |